Calculated reactions, lowest barriers found (electronic energies, gas phase; products apart, ions in contact; closed-shell steps only)

reaction, barrier, reaction energy (kcal/mol)
CC(=O)C(Cc1ccc(F)cc1)C(=O)[O-] -> C=C([O-])C(Cc1ccc(F)cc1)C(=O)O | 19.3 ± 1.1 | +15.3 ± 1.1
CC(=O)C(Cc1ccc(F)cc1)C(=O)[O-] -> C/C([O-])=C(/Cc1ccc(F)cc1)C(=O)O | 41.8 ± 1.1 | +3.8 ± 1.1
CC(=O)C(Cc1ccc(F)cc1)C(=O)[O-] -> C/C([O-])=C\C(=O)OCc1ccc(F)cc1 | 80.8 ± 1.1 | +19.4 ± 1.1
CC1=CCCN1C(=O)Br -> CC1=NCC=C1.O=CBr | 67.3 ± 0.6 | +27.2 ± 0.6
CC1=CCCN1C(=O)Br -> C/C=C\C(C)=N\C(=O)Br | 79.5 ± 0.7 | +15.0 ± 0.6
CC1=CCCN1C(=O)Br -> C=C/C=C(C)\N=C(/O)Br | 80.7 ± 0.7 | +28.0 ± 0.6
CC1=CCCN1C(=O)Br -> CC1=CCC=N1.O=CBr | 88.5 ± 0.6 | +29.8 ± 0.6
NCCC(N)(CO)CF -> C=CC(N)(CO)CF.N | 69.2 ± 0.6 | +14.6 ± 0.6
NCCC(N)(CO)CF -> NC[CH-]C([NH3+])(CO)CF | 69.5 ± 0.6 | +65.2 ± 0.6
NCCC(N)(CO)CF -> NCCCC(N)(F)CO | 70.8 ± 0.6 | -12.2 ± 0.6
NCCC(N)(CO)CF -> CF.N=C(CO)CCN | 103.7 ± 0.6 | +15.9 ± 0.6
C/C(O)=N/C(=O)F -> CC(=O)/N=C(\O)F | 6.4 ± 0.5 | +5.2 ± 0.5
CC(Oc1ccccc1)C(=O)[O-] -> CC([O-])C(=O)Oc1ccccc1 | 35.3 ± 0.5 | +29.8 ± 0.5
CC(Oc1ccccc1)C(=O)[O-] -> C/C(Oc1ccccc1)=C(/[O-])O | 53.4 ± 0.5 | +27.2 ± 0.5
CC(Oc1ccccc1)C(=O)[O-] -> CC=O.O=C([O-])c1ccccc1 | 88.2 ± 2.1 | +5.9 ± 0.6
C=CC(C)(C)C1(C)CO1 -> CC(=O)CCC=C(C)C | 57.9 ± 0.4 | -27.9 ± 0.4
C=CC(C)(C)C1(C)CO1 -> C=CC(C)(C)C(C)C=O | 59.3 ± 2.0 | -17.6 ± 0.4
C=CC(C)(C)C1(C)CO1 -> C=CC(C)(C)C(=C)CO | 59.5 ± 0.4 | -5.2 ± 0.4
C=CC(C)(C)C1(C)CO1 -> C=COCC(C)=C(C)C | 69.6 ± 2.0 | -3.5 ± 0.4
C=CC(C)(C)C1(C)CO1 -> CC1(C)CC[C@H]2O[C@]21C | 99.5 ± 0.4 | -23.9 ± 0.4
C=CC(C)(C)C1(C)CO1 -> CC1(C)CCCC12CO2 | 106.4 ± 0.4 | -16.4 ± 0.4